Computed activation energies (gas phase, electronic energies; closed-shell steps only; from a machine-learned potential, ±0.9 kJ/mol)

C/C=C(\C)O
- CCC(C)=O: Ea = 242 kJ/mol
- C=CC(=C)O.[H][H]: Ea = 297 kJ/mol
- CC#CC.O: Ea = 347 kJ/mol
- C=C=CC.O: Ea = 348 kJ/mol
- C.CC=C=O: Ea = 384 kJ/mol
- C=CC(C)=O.[H][H]: Ea = 393 kJ/mol